Calculated reaction energies (electronic energies, gas phase; products apart; closed-shell steps only; from a machine-learned potential, ±0.5 kcal/mol)

CC(C)[C@@]1(C)C(=C=O)[C@H]1O
1. CC(C)C(C)(C#CO)C=O; ΔE +8.3 kcal/mol
2. CC(C)C(C)(C=O)C=C=O; ΔE -22.5 kcal/mol
3. C=C(C(C)C)C(O)C=C=O; ΔE -11.4 kcal/mol

* * *

COC(C)(OC)/C(C)=C/S
1. COC(C)(OC)C(C)C=S; ΔE +3.4 kcal/mol

* * *

N[C@@H](C=O)[C@H](O)S
1. N/C=C/O.OC=S; ΔE +22.3 kcal/mol
2. NC(C=O)C=S.O; ΔE +15.3 kcal/mol  (loss of water)
3. NC(C=O)C=O.S; ΔE +14.3 kcal/mol  (loss of hydrogen sulfide)
4. N[C@H]1[C@H](O)O[C@@H]1S; ΔE +12.4 kcal/mol
5. NCC=O.OC=S; ΔE +13.1 kcal/mol
6. N/C(=C/O)C(O)S; ΔE +8.2 kcal/mol  ([1,3] hydrogen shift)

* * *

CC1C=CCNO1
1. CC(O)/C=C\C=N; ΔE -28.6 kcal/mol
2. C=C/C=C\CNO; ΔE +12.5 kcal/mol
3. C=C/C=C(/C)ON; ΔE +10.9 kcal/mol

* * *

CC1CCC(CN)=N1
1. CC1CC/C(=C\N)N1; ΔE +6.5 kcal/mol  ([1,3] hydrogen shift)
2. CC1=[NH+][C-](CN)CC1; ΔE +37.0 kcal/mol  ([1,2] hydrogen shift)
3. C/C=N\C(=C/C)CN; ΔE +19.4 kcal/mol
4. C=N.[C-]#[N+]C(C)CC; ΔE +41.1 kcal/mol

* * *

C[C@@H]1[SiH2][C@H]2CC[C@@H]12
1. C=C[SiH2]C(C)C=C; ΔE -6.5 kcal/mol

* * *

N#CC#COSCBr
1. N#CC=C=O.S=CBr; ΔE -29.2 kcal/mol
2. C=S.N#CC(Br)=C=O; ΔE -15.2 kcal/mol

* * *

C/C=C\B=O
1. OB1C=CC1; ΔE +21.5 kcal/mol
2. C=CCB=O; ΔE +3.6 kcal/mol  ([1,3] hydrogen shift)